Calculated reactions (gas phase, electronic energies; relative to separate molecules; closed-shell steps only; machine-learned potential)

reactant: C=C1CCCC12COC2
product: C=C1CCCC1=C.C=O
barrier: 2.73 ± 0.02 eV

reactant: C=C1CCCC12COC2
product: C=CCC(C)=C1COC1
barrier: 3.74 ± 0.09 eV


reactant: N[C@@]12O[C@@H](CS[C@H]1Br)S2
product: NC(=O)C(Br)SCC=S
barrier: 0.80 ± 0.03 eV

reactant: N[C@@]12O[C@@H](CS[C@H]1Br)S2
product: NC(=S)C(Br)SCC=O
barrier: 1.11 ± 0.03 eV


reactant: CC(=S)OC#N.O=C=NC(=O)O
product: CC(=S)OC(=N)N=C=O.O=C=O
barrier: 1.18 ± 0.04 eV

reactant: CC(=S)OC#N.O=C=NC(=O)O
product: CC(S)(N=C=O)OC#N.O=C=O
barrier: 1.24 ± 0.04 eV